[1,3] hydrogen shift: 10 computed examples (gas phase, no zero-point energy; closed-shell steps only; from a machine-learned potential)

(barrier, reaction energy; kcal/mol)
- C=C=C(N)/N=C(\C)C#CCl → C=CC(=N)/N=C(\C)C#CCl: 44.7 ± 0.7, -22.0 ± 0.7
- CCC(=O)N[SiH](C)NN → CC/C(O)=N\[SiH](C)NN: 48.6 ± 0.6, 14.2 ± 0.6
- CN=C=C=C(C)C(N)=O → CN=C=C=C(C)C(=N)O: 49.3 ± 0.6, 13.9 ± 0.6
- CC1=CC(=S)CO1 → Cc1cc(S)co1: 57.6 ± 0.5, -1.0 ± 0.5
- CCN(CC)C(=N)CCF → CCN(CC)/C(N)=C/CF: 60.4 ± 0.7, 8.1 ± 0.7
- C=C(C)C(N)C(N)=O → C=C(C)/C(N)=C(/N)O: 69.4 ± 0.6, 20.9 ± 0.6
- NC(N)(O)CC=O → NC(N)(O)/C=C/O: 70.8 ± 0.5, 8.5 ± 0.5
- C=C(C)NCC(C)C(C)=O → C=C(C)NCC(C)C(=C)O: 71.6 ± 0.7, 12.6 ± 0.7
- C[C@@H]1[C@@H](N(C)C)N1C1=CN1 → C[C@@H]1[C@@H](N(C)C)N1C1=NC1: 76.0 ± 2.1, -36.8 ± 0.7
- CC1=CC(=O)C(=S)S1 → CC1=C=C(O)C(=S)S1: 78.4 ± 0.6, 52.2 ± 2.1